Computed reactions and barriers (gas phase, no zero-point energy; products apart; machine-learned potential, ±2 kJ/mol)

C[C@@H]1C[C@H](O)[P:1]([OH:2])[O:3]1 → C[C@H](C[C@H](O)[P:1]=[O:2])[OH:3] (rearrangement): broken P1–O3, O2–H4; formed O3–H4; reaction energy 119 kJ/mol   barrier 168 kJ/mol

C[C@@H]1C[C@H:1]([OH:2])[P:3](O)O1 → CC(C[CH:1]=[O:2])O[PH:3]O (rearrangement): broken C1–P3, O2–H4; formed P3–H4; reaction energy 75 kJ/mol   barrier 224 kJ/mol

C[C@H]1OP(O)[C@@H:2]([OH:3])[CH2:1]1 → CC1OP(O)[CH:2]=[CH:1]1.[OH2:3] (loss of water): broken C1–H4, C2–O3; formed O3–H4; reaction energy 44 kJ/mol   barrier 281 kJ/mol

C[C@@H]1C[C@H:1](O)[P:2]([OH:3])O1 → CC(C[CH2:1]O)O[P:2]=[O:3] (rearrangement): broken C1–P2, O3–H4; formed C1–H4; reaction energy -1 kJ/mol   barrier 289 kJ/mol

O[C@H]1C[C@@H:2]([CH3:1])[O:3]P1O → OC(C[CH:2]=[CH2:1])P(O)[OH:3] (rearrangement): broken C1–H4, C2–O3; formed O3–H4; reaction energy 53 kJ/mol   barrier 290 kJ/mol